Calculated relative energies of isomers, kcal/mol (gas phase, no zero-point energy; best shapes found; machine-learned potential, ±0.4 kcal/mol)

CC1(F)CCOC1=N < C=CC(C)(F)C(=N)O ≈ CC(F)(C#N)CCO < CC(F)CCOC#N
0.0, 7.8, 7.8, 19.4

---

CC1=NC[SiH2]C1 < CC1=C[SiH2]CN1 < C=C=NC[SiH2]C < C=N/C(C)=C\[SiH3] < C=C(C)/N=C\[SiH3] < CC1=[NH+]C[SiH-]C1 < C[C@@H]1[C@H]2[SiH2]CN12 < C/N=C(/C)C=[SiH2]
0.0, 1.5, 25.0, 25.2, 28.5, 36.4, 38.7, 40.3